Substituent effects on [R]C1CS1 with hydrogen bromide, computed (electronic energies, gas phase; relative to separate molecules; lowest routes found)

R = oxiranyl: Br.C1O[C@@H]1[C@H]1CS1 → S[C@H](CBr)[C@@H]1CO1

| R | barrier (kcal/mol) | reaction energy (kcal/mol) |
|---|---|---|
| H | 32.7 ± 0.3 | -18.9 ± 0.3 |
| oxiranyl | 37.5 ± 0.5 | -16.9 ± 0.5 |
| propargyl | 38.0 ± 0.5 | -19.1 ± 0.5 |
| carbamoyl | 38.6 ± 0.5 | -14.9 ± 0.6 |
| isopropyl | 39.3 ± 0.5 | -15.3 ± 0.5 |
| trifluoromethyl | 39.6 ± 0.6 | -15.8 ± 0.6 |
| fluoromethyl | 39.7 ± 0.4 | -18.1 ± 0.5 |
| difluoromethyl | 41.4 ± 0.5 | -16.9 ± 0.5 |
| bromo | 42.1 ± 0.4 | -18.8 ± 0.4 |
| chloromethyl | 42.2 ± 0.4 | -17.9 ± 0.5 |
| phenoxy | 42.4 ± 0.8 | -17.0 ± 0.8 |
| ethynyl | 42.6 ± 0.4 | -16.3 ± 0.5 |
| methylthio | 43.2 ± 0.4 | -16.7 ± 0.5 |
| chloro | 43.4 ± 0.4 | -18.2 ± 0.4 |
| fluoro | 43.4 ± 0.3 | -19.0 ± 0.4 |
| amino | 44.6 ± 0.3 | -17.5 ± 0.4 |